Calculated reaction path (gas phase, no zero-point energy; ±3 kJ/mol)

N[C@@H]1[C@H]2NC[C@]1(O)CO2 → N[C@@H]1C=NC[C@]1(O)CO

19
reactant, positions in Å
N -0.221 1.330 1.776
C 0.147 1.028 0.415
C -1.038 0.897 -0.528
N -0.391 0.607 -1.787
C 0.747 -0.283 -1.444
C 0.602 -0.404 0.073
O 1.732 -0.820 0.788
C -0.690 -1.178 0.359
O -1.731 -0.256 -0.007
H -1.005 0.759 2.064
H 0.550 1.134 2.399
H 0.872 1.755 0.054
H -1.752 1.710 -0.584
H -1.037 0.177 -2.431
H 0.680 -1.250 -1.947
H 1.699 0.182 -1.702
H 1.957 -1.717 0.529
H -0.773 -2.090 -0.237
H -0.770 -1.431 1.418

19
transition state, 216 kJ/mol above the reactant
N -0.320 1.288 1.754
C 0.243 1.055 0.452
C -0.724 1.326 -0.638
N -0.458 0.693 -1.768
C 0.742 -0.134 -1.513
C 0.592 -0.396 -0.008
O 1.744 -0.875 0.630
C -0.652 -1.271 0.196
O -1.776 -0.706 -0.379
H -1.142 0.711 1.883
H 0.349 1.048 2.473
H 1.154 1.652 0.335
H -1.636 1.894 -0.524
H -1.316 -0.029 -1.692
H 0.709 -1.035 -2.121
H 1.652 0.422 -1.737
H 1.627 -1.809 0.813
H -0.423 -2.264 -0.230
H -0.783 -1.421 1.278

19
product, +2 kJ/mol relative to the reactant
N -0.684 1.242 1.617
C 0.161 1.091 0.453
C -0.468 1.646 -0.798
N -0.239 1.017 -1.882
C 0.628 -0.125 -1.558
C 0.572 -0.318 -0.030
O 1.824 -0.645 0.551
C -0.442 -1.384 0.360
O -1.768 -1.070 -0.026
H -1.512 0.666 1.534
H -0.191 0.979 2.458
H 1.090 1.638 0.642
H -1.075 2.544 -0.784
H -1.787 -0.886 -0.968
H 0.309 -1.007 -2.120
H 1.650 0.107 -1.864
H 2.092 -1.516 0.246
H -0.125 -2.345 -0.066
H -0.454 -1.486 1.443

Changing bonds at start, saddle and product (Å; atoms numbered as listed): C3–O9 1.44, 2.30, 3.11; N4–H14 1.01, 1.12, 2.62; O9–H14 2.56, 1.55, 0.96